Partners for NC/C=C/[N+](=O)[O-]: lowest calculated barriers found (electronic energies, gas phase; relative to separate molecules; products in contact; machine-learned potential)

barrier and reaction energy in eV
ammonia → NCC(N)/C=[N+](/[O-])O   0.71 ± 0.02   -0.15 ± 0.02
trimethylamine → C=[N+](C)C.NC/C=C/N([O-])O   2.12 ± 0.09   +1.93 ± 0.09
hydrogen chloride → NCC(Cl)/C=[N+](/[O-])O   0.64 ± 0.02   -0.24 ± 0.02
diazomethane → NC[C@H]1CN=N[C@@H]1[N+](=O)[O-]   0.43 ± 0.03   -1.51 ± 0.03
hydrogen bromide → NCC(Br)/C=[N+](/[O-])O   0.35 ± 0.02   -0.34 ± 0.03